Computed reactions, easiest found (gas phase, no zero-point energy; relative to separate molecules)

# O=C/C=C/C1CC1.O=CO

| product | barrier (eV) | reaction energy (eV) |
|---|---|---|
| O=COC(O)/C=C/C1CC1 | 0.56 ± 0.02 | -0.33 ± 0.02 |
| O=C(O)C(/C=C\O)C1CC1 | 1.78 ± 0.02 | -0.71 ± 0.02 |
| O=COC(C=O)CC1CC1 | 1.90 ± 0.02 | -0.44 ± 0.02 |
| O=C(O)O/C=C\CC1CC1 | 2.10 ± 0.02 | -0.78 ± 0.02 |
| O=CC(C=C1CC1)C(O)O | 2.15 ± 0.02 | +0.49 ± 0.02 |
| O=CC(C=C1CC1)OCO | 2.93 ± 0.02 | +1.12 ± 0.02 |
| O=C(/C=C/C1CC1)C(O)O | 3.54 ± 0.02 | -0.15 ± 0.02 |

# CC#C/C=C\C=O.c1cc[nH]c1

| product | barrier (eV) | reaction energy (eV) |
|---|---|---|
| CC1=C=C[C@H](C=O)[C@H]2NC=C[C@@H]12 | 1.57 ± 0.04 | +0.33 ± 0.04 |

# Cl.N#CC/C=C\C=O

| product | barrier (eV) | reaction energy (eV) |
|---|---|---|
| N#CC/C=C\C(O)Cl | 0.99 ± 0.03 | -0.31 ± 0.02 |
| N#CCC(Cl)CC=O | 1.91 ± 0.02 | -0.78 ± 0.02 |
| N#CCCC(Cl)C=O | 1.99 ± 0.02 | -0.80 ± 0.02 |